Computed reactions and their energies (electronic energies, gas phase; products apart; closed-shell steps only; ±0.6 kcal/mol)

reactant: C=CC(Cl)C(C)(C)C
product: C/C=C/Cl.C=C(C)C
reaction energy: 23.4 kcal/mol

reactant: C=CC(Cl)C(C)(C)C
product: C/C=C\Cl.C=C(C)C
reaction energy: 22.8 kcal/mol

reactant: C=CC(Cl)C(C)(C)C
product: C=C=CC(C)(C)C.Cl
reaction energy: 28.7 kcal/mol

reactant: C=CC(Cl)C(C)(C)C
product: C/C=C(/Cl)C(C)(C)C
reaction energy: 3.2 kcal/mol

reactant: C=CC(Cl)C(C)(C)C
product: C=C(C)C.C=CCCl
reaction energy: 25.1 kcal/mol

reactant: C=CC(Cl)C(C)(C)C
product: C[C@@H]1CC(C)(C)[C@@H]1Cl
reaction energy: 0.9 kcal/mol

reactant: C=CC(Cl)C(C)(C)C
product: CC1(C)CCCC1Cl
reaction energy: -16.8 kcal/mol

* * *

reactant: C[C@@]12CSO[C@]1(S)C=N2
product: CC1(CSO)N=CC1=S
reaction energy: 8.2 kcal/mol

reactant: C[C@@]12CSO[C@]1(S)C=N2
product: CC1=NC(C(=O)S)SC1
reaction energy: -45.1 kcal/mol

reactant: C[C@@]12CSO[C@]1(S)C=N2
product: C#N.CC1=C(S)OSC1
reaction energy: 2.9 kcal/mol

reactant: C[C@@]12CSO[C@]1(S)C=N2
product: CC1CSOC(=S)C=N1
reaction energy: -9.6 kcal/mol

reactant: C[C@@]12CSO[C@]1(S)C=N2
product: C[C@@]12CSO[C@@]13S[C@H]3N2
reaction energy: 8.6 kcal/mol

reactant: C[C@@]12CSO[C@]1(S)C=N2
product: C=NC1(C)CSOC1=S
reaction energy: -10.9 kcal/mol